Calculated reactions, lowest barriers found (gas phase, no zero-point energy; products apart; closed-shell steps only; from a machine-learned potential)

reaction, barrier, reaction energy (kJ/mol)
C/C=C\[C@H](Cl)[C@H](C)O>>C=C/C=C/C(C)O.Cl,175 ± 2,73 ± 2
C/C=C\[C@H](Cl)[C@H](C)O>>CC/C=C/Cl.CC=O,212 ± 2,74 ± 2
C/C=C\[C@H](Cl)[C@H](C)O>>C/C=C\C=C(/C)O.Cl,215 ± 2,50 ± 2
C/C=C\[C@H](Cl)[C@H](C)O>>C=CO.CC/C=C/Cl,268 ± 2,113 ± 2
C/C=C\[C@H](Cl)[C@H](C)O>>C=CC(Cl)/C=C\C.O,310 ± 2,76 ± 2
C/C=C\[C@H](Cl)[C@H](C)O>>CC[C@@H]1O[C@@H](C)[C@H]1Cl,316 ± 2,34 ± 2
C/C=C\[C@H](Cl)[C@H](C)O>>C[C@H]1C[C@H](Cl)[C@H](C)O1,327 ± 2,-41 ± 2
C#C[C@H]1CC(=C)N[C@H]1C>>C=C=CCC(=C)NC=C,232 ± 3,69 ± 3
C#C[C@H]1CC(=C)N[C@H]1C>>C#C[C@H]1C[C@@H]2CN2[C@H]1C,308 ± 3,64 ± 3
C#C[C@H]1CC(=C)N[C@H]1C>>C#CC(C=C)CC(=C)N,329 ± 3,65 ± 3
C=C(Cl)N(C=S)OC(C)=O>>CC(=O)OC/C(Cl)=N/C=S,141 ± 3,-152 ± 3
C=C(Cl)N(C=S)OC(C)=O>>C=C(Cl)/N=C/SOC(C)=O,187 ± 9,-91 ± 3
C=C(Cl)N(C=S)OC(C)=O>>C=C(Cl)N1[C]S1.CC(=O)O,214 ± 3,150 ± 3
CC(=O)C(CF)C(C)=C=O>>CC1=C(CF)C(C)OC1=O,130 ± 3,-113 ± 3
CC(=O)C(CF)C(C)=C=O>>C=C(C(C)=O)C(C)=C=O.F,256 ± 3,9 ± 3
CC(=O)C(CF)C(C)=C=O>>CC(=C=O)/C(CF)=C(\C)O,266 ± 3,31 ± 3
CC(=O)C(CF)C(C)=C=O>>C[C@H]1C(=O)CC(=O)[C@@H]1CF,268 ± 3,-93 ± 3
C#CC1=C(CN2CS2)CC1>>C#CC(=C)C(=C)CN1CS1,155 ± 3,-24 ± 3
C#CC1=C(CN2CS2)CC1>>C#CC1=C(C/N=C\S)CC1,182 ± 9,-79 ± 3
C#CC1=C(CN2CS2)CC1>>C1=C[C@H]2SN2C[C@@H]2CCC=12,343 ± 3,20 ± 3
C[C@H]1C=CN[C@H]1C>>C/C=[NH+]\[CH-]/C=C/C,290 ± 9,155 ± 2
C[C@H]1C=CN[C@H]1C>>C.CC1C=CN=C1,344 ± 9,56 ± 2
C[C@H]1C=CN[C@H]1C>>C/C=C/C=N\CC,430 ± 2,52 ± 2